[1,3] hydrogen shift, calculated barrier and reaction energy (gas phase, electronic energies; closed-shell steps only; from a machine-learned potential)

(barrier, reaction energy; kJ/mol)
CN(CS)CCF>>C[NH+](C[S-])CCF  132 ± 2  +80 ± 2
C=CCP(=[N+]=N)=C([O-])P>>C=CCP(N=N)C(O)=P  189 ± 3  +9 ± 3
CN(C)/N=C/N>>CN(C)NC=N  198 ± 2  +12 ± 2
[BH3-]O/C(C)=[O+]\CC(N)=O>>[BH3-]O/C(C)=[O+]\CC(=N)O  201 ± 3  +51 ± 3
C=C(N)/C(=C\C)N/N=C(/N)O>>C=C(N)/C(=C\C)NNC(=N)O  208 ± 3  +15 ± 3
COOC(=O)CS(C)=O>>[CH2-][S+](O)CC(=O)OOC  216 ± 3  +118 ± 3
CC[SiH2]CC(O)C(=S)CN=O>>CC[SiH2]CC(O)/C(S)=C\N=O  222 ± 3  -16 ± 3
C=C=C1CO[SiH2]C(F)N1>>C=CC1=NC(F)[SiH2]OC1  223 ± 3  -62 ± 3
C/N=C(\N)C(C)C#N>>CN/C(N)=C(\C)C#N  224 ± 2  +9 ± 2
C=C(N)N([SiH3])C(C)CC>>CCC(C)N([SiH3])C(C)=N  229 ± 3  -36 ± 3
CCC(=S)CCS>>C/C=C(\S)CCS  258 ± 2  +8 ± 2
COOC(=O)CC(C)=O>>COOC(=O)/C=C(/C)O  273 ± 2  -13 ± 2
COOC(=O)CC(=O)OC>>COOC(=O)/C=C(\O)OC  274 ± 2  +40 ± 2
CNC1=CCN=CC1>>C/N=C1\CC=NCC1  275 ± 2  0 ± 2
O=C1NC(O)/C1=C\Cl>>OC1=NC(O)/C1=C\Cl  276 ± 2  +70 ± 2
COOC(=O)C[Si](C)(C)C>>COO/C(O)=C/[Si](C)(C)C  288 ± 3  +95 ± 3
C/C([O-])=C\C(=O)CCO>>C=C([O-])CC(=O)CCO  289 ± 2  +61 ± 2
COOC(=O)COC(F)(F)F>>COO/C(O)=C\OC(F)(F)F  299 ± 3  +96 ± 3
CCCOOC(C)=O>>C=C(O)OOCCC  308 ± 1  +102 ± 1
CC#CCOOC(C)=O>>C=C(O)OOCC#CC  310 ± 2  +106 ± 2
CC(=O)OOCF>>C=C(O)OOCF  312 ± 2  +105 ± 2
N[C@@H]1C[C@H]2C[C@@H]1N2>>[NH3+][C@@H]1[CH-][C@H]2C[C@@H]1N2  314 ± 2  +309 ± 2
CO/C(C)=C\C(N)=N\C(=O)F>>C=C(C/C(N)=N/C(=O)F)OC  323 ± 3  +7 ± 3
COOC(=O)CCCO>>COO/C(O)=C/CCO  324 ± 2  +103 ± 2
C=C1CC2=C1C(=O)CO2>>CC1=CC2=C1C(=O)CO2  348 ± 2  +108 ± 2